Isomers by computed energy, kJ/mol (electronic energies, gas phase; best shapes found; ±3 kJ/mol)

ON[C@@]1([C@H]2C=N2)N=CC=C1F < ONC1=NCC(N2C=C2)=C1F < ONC1=C(F)C(N2C=C2)C=N1
0, 134, 185

---

C=C(C)COC(=O)NCO < CC1(C)CO/C(=N/CO)O1 < CC(=O)CO/C(C)=N/CO
0, 43, 72